Isomers by computed energy, kJ/mol (electronic energies, gas phase; best shapes found; ±2 kJ/mol)

isomer,energy
CS(=O)(=O)CSC[N+](=O)[O-],0
CS(=O)(=O)CSCON=O,19
CS(=O)(=O)CS/C=[N+](\[O-])O,50

isomer,energy
C=C(CC)CSC,0
CCC/C=C/SC,2
C=CCCCSC,18
CSCC1CCC1,29